Calculated reactions, lowest barriers found (electronic energies, gas phase; relative to the pair in contact; products in contact; ±0.5 kcal/mol)

reactant: CO.[C-]#CC1=CC1
product: CO/C=[C-]\C1=CC1
barrier: 24 kcal/mol
reaction energy: -1 kcal/mol

reactant: C=CCC=O.[SH-]
product: C=C/C=C\[O-].S
barrier: 9 kcal/mol
reaction energy: 5 kcal/mol

reactant: C=CCC=O.[SH-]
product: C=CCC(O)[S-]
barrier: 23 kcal/mol
reaction energy: -8 kcal/mol

reactant: C=CCC=O.[SH-]
product: O=CCCC[S-]
barrier: 40 kcal/mol
reaction energy: -13 kcal/mol

reactant: C=CCC=O.[SH-]
product: C=C[CH-]C(O)S
barrier: 48 kcal/mol
reaction energy: 25 kcal/mol

reactant: FC(F)(F)O[CH-]Br.N
product: [NH3+][CH-]Br.[O-]C(F)(F)F
barrier: 34 kcal/mol
reaction energy: -11 kcal/mol